Loss of ethanol, calculated barrier (electronic energies, gas phase; closed-shell steps only; machine-learned potential)

barrier in kcal/mol
- C[BH-](C)[NH2+]CCO → CB(C)N.CCO: 84 ± 1
- CCOC(CC)(CC)C(C)Br → C/C=C(/CC)C(C)Br.CCO: 67 ± 1
- CCC(S)(S)CCO → CCC(=S)S.CCO: 83 ± 2
- CCOC(CC)(CC)C(C)Br → C/C=C(\CC)C(C)Br.CCO: 66 ± 1